Lowest calculated barriers found (gas phase, electronic energies; relative to separate molecules; products apart, ions in contact; closed-shell steps only)

CCC#C/C(CC)=N/SCC

| product | barrier (kcal/mol) | reaction energy (kcal/mol) |
|---|---|---|
| CC=C=C=C(CC)NSCC | 62 ± 1 | 14 ± 1 |
| C=C.CCC=C=C=NSCC | 63 ± 1 | 39 ± 1 |
| CCC1=C=C(CC)NSCC1 | 87 ± 1 | 2 ± 1 |

C=C1OC12CN2.C=CC(=C)OCl

| product | barrier (kcal/mol) | reaction energy (kcal/mol) |
|---|---|---|
| ClOC1=CC[C@]2(CC1)O[C@@]21CN1 | 26 ± 1 | -58 ± 1 |
| ClOC1=CCC[C@]2(C1)O[C@@]21CN1 | 26 ± 1 | -57 ± 1 |

C=CC[C@H](N=N)[C@@](C)(N)[SiH3]

| product | barrier (kcal/mol) | reaction energy (kcal/mol) |
|---|---|---|
| C=CCN/N=C/C(C)(N)[SiH3] | 36 ± 1 | -2 ± 1 |
| C=CC/C=N/N.CC(=N)[SiH3] | 36 ± 1 | 13 ± 1 |
| C[C@H]1C[C@@H]([C@@](C)(N)[SiH3])N=N1 | 40 ± 1 | -25 ± 1 |
| C=CCN/N=C\C(C)(N)[SiH3] | 47 ± 1 | -1 ± 1 |
| CC(N)([SiH3])C1=NNCCC1 | 60 ± 1 | -27 ± 1 |
| C[C@@H]1CC([C@@](C)(N)[SiH3])=NN1 | 69 ± 1 | -29 ± 1 |
| C=CCCN=N.CC(=N)[SiH3] | 97 ± 1 | 18 ± 1 |

CC(=O)C1=C(N)C1

| product | barrier (kcal/mol) | reaction energy (kcal/mol) |
|---|---|---|
| C/C(O)=C1\CC1=N | 24 ± 1 | 7 ± 1 |
| C/C(O)=C1C=C/1N | 53 ± 1 | 22 ± 1 |
| C=C(O)C1=C(N)C1 | 66 ± 1 | 12 ± 1 |
| CC(=O)C(C)=C=N | 73 ± 1 | -27 ± 1 |
| CC(=O)[C@]12C[C@H]1N2 | 76 ± 1 | 10 ± 1 |
| C.NC1=CC1=C=O | 83 ± 1 | 45 ± 1 |

C=C(CCBr)ON

| product | barrier (kcal/mol) | reaction energy (kcal/mol) |
|---|---|---|
| Br.C=CC(=C)ON | 62 ± 1 | 19 ± 1 |
| CC1(CCBr)NO1 | 74 ± 1 | -1 ± 1 |

CCSC#CN(C)SC

| product | barrier (kcal/mol) | reaction energy (kcal/mol) |
|---|---|---|
| C=S.CCSC=C=NC | 33 ± 1 | 6 ± 1 |
| C=C.CSN(C)C=C=S | 44 ± 1 | 17 ± 1 |

C/N=C\NCCSC

| product | barrier (kcal/mol) | reaction energy (kcal/mol) |
|---|---|---|
| CSCCN.[C-]#[N+]C | 81 ± 1 | 20 ± 1 |
| C=N/C=N\C.[CH2-][SH+]C | 88 ± 1 | 80 ± 1 |
| C/N=C\CSC.C=N | 109 ± 1 | 25 ± 1 |

CO[C@]1(O)[C@@H](C)C=NC[C@H]1C

| product | barrier (kcal/mol) | reaction energy (kcal/mol) |
|---|---|---|
| CO.C[C@H]1C=NC[C@@H](C)C1=O | 43 ± 1 | 9 ± 1 |
| CC/C=N\CC(C)C(=O)OC | 78 ± 1 | -6 ± 1 |
| CCC/N=C\C(C)C(=O)OC | 81 ± 1 | -4 ± 1 |

CSC(C)(O)SNN

| product | barrier (kcal/mol) | reaction energy (kcal/mol) |
|---|---|---|
| CSC(C)(O)S.N=N | 42 ± 1 | 15 ± 1 |
| CC(=O)SNN.CS | 46 ± 1 | 4 ± 1 |
| CSC(C)=O.NNS | 50 ± 1 | 5 ± 1 |
| C=C(O)SNN.CS | 68 ± 1 | 26 ± 1 |
| C.CSC(=O)SNN | 88 ± 1 | -3 ± 1 |

CC=C=CN=O.OCPNCS

| product | barrier (kcal/mol) | reaction energy (kcal/mol) |
|---|---|---|
| C/C=C\C=N\[O-].OC/P=[NH+]/CS | 23 ± 2 | -1 ± 2 |

C=CC(=C=O)C(O)SSC

| product | barrier (kcal/mol) | reaction energy (kcal/mol) |
|---|---|---|
| CSSC(O)C1=CCC1=O | 33 ± 1 | 1 ± 1 |
| C=CC(=C=O)C=O.CSS | 38 ± 1 | 11 ± 1 |
| CC=C=C=O.CSSC=O | 47 ± 1 | 25 ± 1 |
| C=CC#CO.CSSC=O | 52 ± 1 | 42 ± 1 |
| C=CC=C=O.CSSC=O | 64 ± 1 | 11 ± 1 |
| C=C[C@H]1C(=O)O[C@H]1SSC | 65 ± 1 | -11 ± 1 |
| C=C[C@]1(C=O)CSS[C@@H]1O | 68 ± 2 | -10 ± 1 |

C=NC1NN1C.CC(Cl)=C=O

| product | barrier (kcal/mol) | reaction energy (kcal/mol) |
|---|---|---|
| CN1NC=NCC(C)(Cl)C1=O | 10 ± 1 | -71 ± 1 |
| C/C(Cl)=C1/OCN=CNN1C | 22 ± 1 | -42 ± 1 |